Loss of acetic acid, calculated barrier and reaction energy (electronic energies, gas phase; products apart, ions in contact; closed-shell steps only; from a machine-learned potential, ±3 kJ/mol)

barrier, reaction energy in kJ/mol
CC(=O)O[S+](C)/C=C/CCl>>C/[S+]=C/C=C\Cl.CC(=O)O  292  -62
C/C=C(\F)OC(C)=O>>CC#CF.CC(=O)O  283  181
C=NC(C)(OC(=C)O)SCS>>C=NC(=C)SCS.CC(=O)O  117  -51
CC(=O)O[S+](C)/C=C/CCl>>CC(=O)O.C[S+]=C=CCCl  218  32